Computed reactions and their energies (gas phase, no zero-point energy; reactants and products apart; closed-shell steps only; ±0.6 kcal/mol)

From C=C1O[C@]2(C)C=C[Si@@H](C)[C@H]12

| product | reaction energy (kcal/mol) |
|---|---|
| CC1=C[C@@H]2CC(=O)[C@H]1[Si@@H]2C | -23.7 |
| C=C1OC(C)=C[C@H]2[C@@H]1[Si@@H]2C | 12.7 |
| C=C=C[SiH](C)/C=C\C(C)=O | 10.0 |

---

From C=CC1=CC(C)=NC1

| product | reaction energy (kcal/mol) |
|---|---|
| C=CC1C=NC(C)=C1 | 9.2 |
| C=Cc1c[nH]c(C)c1 | -10.3 |
| C/C=C1\C=NC(C)=C1 | 0.8 |

---

From C[C@H]1CN[SiH2][C@@H](S)C1

| product | reaction energy (kcal/mol) |
|---|---|
| CC1C=C[SiH2]NC1.S | 21.2 |
| CC(CC=S)CN[SiH3] | 25.9 |
| CC(C)CN[SiH2]C=S | 20.9 |
| CC(CCS)CN=[SiH2] | 47.8 |
| C=N[SiH2]C(S)CCC | 22.0 |

---

From C=CC1=CC1Cl.OC1=NCC1F

| product | reaction energy (kcal/mol) |
|---|---|
| C=CC1=C[C@H]1N1C[C@H](F)C1=O.Cl | -19.1 |
| O=C1[C@H](F)CN1CCC1=C[C@@H]1Cl | -36.2 |
| O=C1[C@H](F)CN1CCC1=C[C@H]1Cl | -34.8 |

---

From C/C(O)=C\N.NCC(N)CBr

| product | reaction energy (kcal/mol) |
|---|---|
| C[C@](O)(CN)NC[C@@H](N)CBr | -22.6 |

---

From C=C1CN=C/C1=C/C

| product | reaction energy (kcal/mol) |
|---|---|
| C=CC1=C(C)CN=C1 | -4.5 |
| C=C1C=NC=C1CC | -1.5 |